Calculated start, saddle point and product (gas phase, electronic energies; from a machine-learned potential, ±0.6 kcal/mol)

C=CC([Se]C)C1CC1 → C=CCC/C=C/[Se]C

Start (Å)
C -1.32 -2.00 -0.33
C -0.14 -1.39 -0.42
C 0.09 0.04 -0.07
Se 0.40 1.10 -1.70
C -1.28 0.70 -2.58
C 1.30 0.22 0.81
C 1.14 0.14 2.30
C 1.44 1.46 1.64
H -2.19 -1.48 0.04
H -1.43 -3.04 -0.61
H 0.73 -1.92 -0.80
H -0.79 0.46 0.42
H -1.24 1.19 -3.55
H -1.38 -0.37 -2.71
H -2.11 1.10 -2.01
H 2.22 -0.19 0.40
H 0.14 -0.02 2.67
H 1.92 -0.34 2.87
H 0.64 2.18 1.58
H 2.42 1.88 1.77

Saddle point (Å), 66.0 kcal/mol above the start
C -0.62 -1.87 0.69
C -0.22 -1.24 -0.49
C -0.07 0.22 -0.34
Se 0.55 1.21 -1.89
C -1.03 0.91 -2.98
C 1.02 0.25 0.81
C 0.51 -0.63 1.90
C 1.25 1.44 1.59
H -1.51 -1.51 1.19
H -0.43 -2.93 0.82
H 0.46 -1.74 -1.17
H -0.97 0.70 0.05
H -0.86 1.42 -3.93
H -1.17 -0.15 -3.15
H -1.90 1.33 -2.49
H 1.94 -0.16 0.40
H -0.30 -0.23 2.49
H 1.24 -1.18 2.48
H 0.41 2.03 1.94
H 2.25 1.82 1.78

Product (Å), -3.6 kcal/mol from the start
C -0.13 -1.16 0.89
C 0.02 -0.35 -0.35
C -1.01 0.24 -0.97
Se -0.79 1.42 -2.44
C -2.30 0.78 -3.48
C 2.04 -0.41 1.94
C 0.56 -0.52 2.11
C 2.71 0.74 1.84
H -1.19 -1.31 1.11
H 0.31 -2.16 0.73
H 1.02 -0.20 -0.74
H -2.02 0.12 -0.61
H -2.37 1.41 -4.36
H -2.13 -0.26 -3.77
H -3.21 0.87 -2.89
H 2.59 -1.34 1.87
H 0.13 0.47 2.27
H 0.34 -1.12 2.99
H 2.19 1.69 1.90
H 3.78 0.77 1.71

Changing bonds at start, saddle and product (Å; atoms numbered as listed): C3–C6 1.50, 1.58, 4.26; C7–C8 1.50, 2.23, 2.50; C1–C7 4.18, 2.06, 1.54